Easiest reactions found, calculated (gas phase, electronic energies; reactants and products apart; closed-shell steps only; machine-learned potential)

reaction, reaction energy, barrier (kcal/mol)
CC(C)=CF.S/C(Cl)=C1/CO1 >> CC(C)[C@H](F)[C@]1(C(=S)Cl)CO1  -39.5 ± 0.8  22.1 ± 0.8
CC(C)=CF.S/C(Cl)=C1/CO1 >> CC(C)(CF)C1(C(=S)Cl)CO1  -37.2 ± 0.8  24.6 ± 0.8
CC(C)=CF.S/C(Cl)=C1/CO1 >> C=C(C)[C@H](F)[C@@](S)(Cl)[C@@H]1CO1  -30.9 ± 0.8  36.6 ± 0.8
CC(C)=CF.S/C(Cl)=C1/CO1 >> CC(C)C(F)S/C(Cl)=C1/CO1  -23.6 ± 0.8  45.7 ± 0.8
CCN(/C=C(/C)N)C(C)C >> C=C.CC(N)/C=N/C(C)C  20.2 ± 0.7  57.1 ± 0.7
CCN(/C=C(/C)N)C(C)C >> CC[NH+](/C=C(/C)[NH-])C(C)C  26.1 ± 0.7  78.1 ± 2.1
CCN(/C=C(/C)N)C(C)C >> CCN1C[C@](C)(N)C[C@@H]1C  -11.7 ± 0.7  83.9 ± 0.7
Br.CC/C=C/C(=O)OC >> CC/C=C/C(=O)Br.CO  11.9 ± 0.7  27.6 ± 0.6
Br.CC/C=C/C(=O)OC >> CCC(Br)CC(=O)OC  -19.7 ± 0.7  32.1 ± 0.6
BC.COC(=O)/C=C/[N+](=O)[O-] >> CBO/[N+]([O-])=C\CC(=O)OC  -53.0 ± 0.8  10.6 ± 0.8
BC.COC(=O)/C=C/[N+](=O)[O-] >> COC(=O)/C=C/N1OC[BH2-][OH+]1  -7.4 ± 0.8  44.4 ± 2.2
BC.COC(=O)/C=C/[N+](=O)[O-] >> C[BH2-][O+](C)C(=O)/C=C/ON=O  -9.6 ± 0.8  50.5 ± 0.8
C=C(C)/C=C/C(=O)OC.CN >> CNC(C=C(C)C)C(=O)OC  -13.3 ± 0.8  39.3 ± 0.8
Br.COC(=O)/C=C/C1CC1 >> C=CC1CC1.COC(=O)Br  9.8 ± 0.7  57.3 ± 0.7